Calculated reaction energies (electronic energies, gas phase; products apart; machine-learned potential, ±0.3 kcal/mol)

reaction, reaction energy (kcal/mol)
C=CCCN >> C=CC.C=N  21.5
C=CCCN >> C=CC=C.N  11.1
C=CCCN >> C[C@H]1C[C@@H]1N  3.9
C=CCCN >> CC1CCN1  6.5
C=CCCN >> NCC1CC1  5.9